Loss of ethylene: 10 computed examples (gas phase, no zero-point energy; products apart; closed-shell steps only; machine-learned potential)

(barrier, reaction energy; kJ/mol)
C=CC1OCC=C1CC | C=C.CCc1ccoc1 | 250 ± 2 | 28 ± 2
C=CP(O)C(C)CC | C=C.CCC(C)P=O | 275 ± 2 | 94 ± 2
C/C=C(/CCC)[Si](C)(C)C | C=C.C=C(CC)[Si](C)(C)C | 245 ± 3 | 108 ± 3
CCC/C(CC)=C(\N)CS | C=C.C=C(CC)C(N)CS | 280 ± 3 | 128 ± 3
C=CC(C)(CC)C[SiH3] | C/C=C(\C)C[SiH3].C=C | 242 ± 2 | 94 ± 2
CCCC([SiH3])CNC | C=C.CNCC(C)[SiH3] | 386 ± 9 | 105 ± 2
CCC(CO)C(=O)F | C=C.OC/C=C(/O)F | 301 ± 2 | 217 ± 2
CCN(C)COC(=O)F | C=C.CNCOC(=O)F | 320 ± 3 | 91 ± 3
CCN(C)C(S)/N=C(/C)N | C=C.CNC(S)/N=C(/C)N | 302 ± 3 | 90 ± 3
CCN/C(C)=C/OC(C)=O | C=C.CC(=N)COC(C)=O | 234 ± 3 | 71 ± 3